Computed reactions and their energies (electronic energies, gas phase; products apart; closed-shell steps only; ±0.8 kcal/mol)

Reactions of C=CCNNC([SiH3])CCCC
  C=CCN[SiH3].CCCCC=N   ΔE = -24 kcal/mol
  C=CC=N.CCCCC(N)[SiH3]   ΔE = -11 kcal/mol
  CCCCC([SiH3])NN1CCC1   ΔE = 2 kcal/mol